Computed reactions, easiest found (gas phase, electronic energies; relative to separate molecules; products apart, ions in contact; closed-shell steps only)

From CCC1=C(C)[C@@H]2C[C@@H]2S1

| product | reaction energy (kcal/mol) | barrier (kcal/mol) |
|---|---|---|
| CC[C-]1[S+]=CCC=C1C | 19.8 ± 0.6 | 21.1 ± 0.7 |
| C=C/C=C(/C)C(=S)CC | 9.7 ± 0.6 | 49.4 ± 2.1 |
| CC=C=C(C)[C@@H]1C[C@@H]1S | 33.8 ± 0.6 | 87.3 ± 0.6 |
| CCC(=S)C(C)C1C=C1 | 46.0 ± 0.6 | 88.0 ± 2.1 |

From CC1(N=S)N=N1.O/N=C\C1=CO1

| product | reaction energy (kcal/mol) | barrier (kcal/mol) |
|---|---|---|
| CC1(N([S-])C2[O+]=C2/C=N\O)N=N1 | -43.8 ± 2.2 | 7.8 ± 2.2 |

From C[SiH](N)/C(=C/O)C1(Br)C=C1

| product | reaction energy (kcal/mol) | barrier (kcal/mol) |
|---|---|---|
| C[Si@@H]1[NH2+][C@@H]2C=C2/C1=C\O.[Br-] | 27.7 ± 0.7 | 30.8 ± 0.8 |
| C=C/C(Br)=C(\C=O)[SiH](C)N | -34.0 ± 0.7 | 31.6 ± 0.7 |
| C[Si@@H](N)[C@@]1(C=O)[C@H]2C[C@]21Br | -3.8 ± 0.7 | 44.8 ± 0.7 |
| C[Si@@H](N)C1=CO[C@H]2C[C@@]12Br | -27.9 ± 0.7 | 59.3 ± 0.7 |

From CNCC(C)(C)C#CO

| product | reaction energy (kcal/mol) | barrier (kcal/mol) |
|---|---|---|
| CNCC(C)(C)C=C=O | -29.9 ± 0.7 | 20.9 ± 0.7 |

From CC[C@@H]1[C@@H](C)NC[C@]1(C)O

| product | reaction energy (kcal/mol) | barrier (kcal/mol) |
|---|---|---|
| CC[C@@H](C(C)=O)[C@@H](C)NC | 6.8 ± 0.7 | 83.6 ± 0.7 |
| CCCC(C)NCC(C)=O | 6.2 ± 0.7 | 84.0 ± 0.7 |
| C.CCC1=C(O)CNC1C | 19.7 ± 0.7 | 94.3 ± 2.1 |
| C/C=N/CC(C)(O)CCC | 8.4 ± 0.7 | 107.2 ± 0.7 |
| C=N[C@H](C)[C@@H](CC)[C@@H](C)O | 20.5 ± 0.7 | 110.0 ± 0.7 |

From COC#C[C@@H]1N(C)[C@]1(O)Cl

| product | reaction energy (kcal/mol) | barrier (kcal/mol) |
|---|---|---|
| C=NC(O)(Cl)C=C=COC | -24.4 ± 0.7 | 26.8 ± 0.7 |
| COC#CC1C(=O)N1C.Cl | 8.9 ± 0.7 | 27.3 ± 0.7 |
| CNC(C#COC)C(=O)Cl | -24.5 ± 0.7 | 37.1 ± 0.7 |
| COC=C=CN(C)C(=O)Cl | -43.7 ± 0.7 | 42.1 ± 0.7 |
| COC#C[CH-]/[N+](C)=C(\O)Cl | 19.4 ± 0.7 | 44.9 ± 2.1 |